Calculated reaction path (gas phase, electronic energies; machine-learned potential, ±2 kJ/mol)

COC(Cl)(CN)CP → CO/C(=C/P)CN.Cl (loss of hydrogen chloride)

Start (Å)
C -0.551 2.080 -1.057
O -0.745 0.675 -1.088
C -0.257 -0.061 -0.035
Cl -1.180 0.376 1.512
C -0.545 -1.525 -0.327
N -1.959 -1.777 -0.535
C 1.218 0.201 0.251
P 1.918 -0.733 1.702
H -1.219 2.486 -1.809
H 0.476 2.349 -1.304
H -0.814 2.487 -0.080
H -0.093 -2.116 0.476
H -0.013 -1.752 -1.253
H -2.092 -2.737 -0.819
H -2.461 -1.651 0.334
H 1.378 1.267 0.386
H 1.771 -0.111 -0.639
H 1.656 0.234 2.693
H 3.247 -0.299 1.498

Saddle point (Å), 126 kJ/mol above the start
C -0.335 1.764 -1.628
O -0.709 0.414 -1.273
C -0.005 -0.239 -0.428
Cl -1.008 1.292 1.950
C -0.621 -1.500 0.072
N -2.031 -1.572 -0.224
C 1.186 0.267 0.171
P 2.356 -0.930 0.969
H -1.118 2.097 -2.297
H 0.627 1.765 -2.132
H -0.320 2.357 -0.716
H -0.372 -1.523 1.139
H -0.083 -2.327 -0.404
H -2.397 -2.457 0.097
H -2.503 -0.842 0.301
H 0.551 0.814 1.026
H 1.696 1.033 -0.402
H 1.635 -1.097 2.172
H 3.181 0.078 1.509

Product (Å), +41 kJ/mol from the start
C -0.640 1.987 -0.977
O -1.056 0.652 -0.730
C -0.158 -0.199 -0.188
Cl -0.410 1.470 3.077
C -0.785 -1.555 -0.066
N -1.199 -2.016 -1.389
C 1.086 0.146 0.199
P 2.255 -1.056 0.896
H -1.479 2.476 -1.458
H 0.228 2.004 -1.636
H -0.405 2.498 -0.042
H -1.613 -1.468 0.651
H -0.060 -2.253 0.340
H -1.608 -2.938 -1.317
H -1.914 -1.402 -1.753
H 0.048 0.845 2.048
H 1.413 1.169 0.061
H 2.639 -0.306 2.031
H 3.391 -0.658 0.158

Changing bonds at start, saddle and product (Å; atoms numbered as listed): C3–Cl4 1.85, 3.00, 3.68; C7–H16 1.09, 1.20, 2.23; Cl4–H16 2.93, 1.87, 1.29